Calculated relative energies of isomers, kcal/mol (gas phase, electronic energies; best shapes found; from a machine-learned potential, ±0.6 kcal/mol)

isomer,energy
CC(=S)C1(S)CCC1,0.0
CC(=S)[C@H]1CC[C@H]1S,1.0
CC1(S)SC12CCC2,1.9